Calculated reactions, lowest barriers found (electronic energies, gas phase; reactants and products apart; closed-shell steps only; from a machine-learned potential)

reaction, barrier, reaction energy (kJ/mol)
CC/C(=C/Cl)CC(N)=O>>CC/C(=C/Cl)CC(=N)O,197 ± 3,55 ± 3
CC/C(=C/Cl)CC(N)=O>>C=C(CC)CCl.N=C=O,256 ± 3,76 ± 3
CC/C(=C/Cl)CC(N)=O>>CCC(/C=C(/N)O)=C/Cl,284 ± 3,89 ± 3
CC/C(=C/Cl)CC(N)=O>>C=C(N)O.CC=C=CCl,335 ± 3,263 ± 3
CC/C(=C/Cl)CC(N)=O>>C/C=C1/C[C@@H](N)O[C@H]1Cl,374 ± 3,62 ± 3
N=C1NCC(O)N1>>N=C(N)NCC=O,205 ± 2,27 ± 2
N=C1NCC(O)N1>>NC1=NC(O)CN1,216 ± 2,-4 ± 2
N=C1NCC(O)N1>>NC1=NCC(O)N1,229 ± 2,1 ± 2
N=C1NCC(O)N1>>N=C1N=CCN1.O,242 ± 2,62 ± 2
N=C1NCC(O)N1>>N=c1[nH]cc[nH]1.O,266 ± 2,50 ± 2
N=C1NCC(O)N1>>N=C1[N-]C(O)C[NH2+]1,313 ± 2,129 ± 2
N=C1NCC(O)N1>>N=C=NCC(N)O,346 ± 2,78 ± 2
Br/C=C1\CCO1.CNC(=N)F>>C/N=C(/F)NC1(CBr)CCO1,169 ± 3,-60 ± 3
O=C(O)C(=O)CN1CC1>>O=C1OC1(O)CN1CC1,158 ± 3,105 ± 3
O=C(O)C(=O)CN1CC1>>C1=NC1.C=C(O)C(=O)O,270 ± 3,119 ± 3
O=C(O)C(=O)CN1CC1>>O=C=CN1CC1.O=CO,339 ± 3,138 ± 3
O=C(O)C(=O)CN1CC1>>OC(O)=C1CN2CC2O1,391 ± 3,92 ± 3
C1CC[C@@H]2C[C@@H]2CC1>>CC1=CCCCCC1,293 ± 8,-34 ± 1
C1CC[C@@H]2C[C@@H]2CC1>>C=C1CCCCCC1,293 ± 9,-24 ± 1
C1CC[C@@H]2C[C@@H]2CC1>>CC1C=CCCCC1,350 ± 8,-26 ± 1
C1CC[C@@H]2C[C@@H]2CC1>>C1=C/CCCCCC/1,367 ± 1,55 ± 1
C1CC[C@@H]2C[C@@H]2CC1>>C1=C\CCCCCC/1,427 ± 1,1 ± 1
C1=C[C@@H]2N[C@@H]2C1.CC12OCP1O2>>C[C@]12OCP(O1)[C@@H]1C[C@H]3N[C@H]3[C@@H]12,162 ± 9,-273 ± 4